Loss of ketene, calculated reaction energy and barrier (gas phase, no zero-point energy; products apart, ions in contact; closed-shell steps only; machine-learned potential, ±0.6 kcal/mol)

reaction energy, barrier in kcal/mol
[O-]/C=C\OC(F)(F)F → C=C=O.[O-]C(F)(F)F: -24, 34
CC(=O)OC(=O)C(C)(C)Cl → C=C=O.CC(C)(Cl)C(=O)O: 26, 39
CC(=O)O/C=C\[O-] → C=C=O.CC(=O)[O-]: -9, 44
C#CO/C(=C\C)CC → C=C=O.CC=C=CC: -4, 45
[O-]/C=C\S → C=C=O.[SH-]: 2, 54
CC[SiH](CC=O)OC → C=C=O.CC[SiH2]OC: 33, 57
C=CC(C)(CC=O)NP → C/C=C(\C)NP.C=C=O: 14, 68
C=C(OC)OC(F)CC → C=C=O.CCC(F)OC: 10, 75